Computed activation energies (electronic energies, gas phase; machine-learned potential, ±0.6 kcal/mol)

Reactions of CC1=NC(CO)CC1

| product | barrier (kcal/mol) | kind |
|---|---|---|
| C[C@@]12CC[C@@H](CO1)N2 | 51.5 |  |
| C=O.CC1CCC=N1 | 58.2 | loss of formaldehyde |
| CC(=N)CC/C=C\O | 71.2 |  |
| C=C1CCC(CO)N1 | 73.7 | [1,3] hydrogen shift |
| C=C1CCC(C)=N1.O | 74.5 | loss of water |
| C=O.CC1=NCCC1 | 100.4 | loss of formaldehyde |
| CC1=NC(O)CCC1 | 101.3 |  |